Computed reactions, easiest found (gas phase, electronic energies; reactants and products apart; machine-learned potential)

reactant: CC1=NCC=C1.OC1C/C1=C\Cl
product: CC1=NC=C[C@@H]1[C@H](Cl)[C@H]1C[C@H]1O
barrier: 27 ± 1 kcal/mol
reaction energy: -36 ± 1 kcal/mol

reactant: FC1C=NSCO1
product: F[C@@H]1[C@@H]2OCSN12
barrier: 54 ± 1 kcal/mol
reaction energy: 26 ± 1 kcal/mol

reactant: FC1C=NSCO1
product: C=O.F/C=C/N=S
barrier: 55 ± 2 kcal/mol
reaction energy: 49 ± 2 kcal/mol

reactant: FC1C=NSCO1
product: C=O.F/C=C\N=S
barrier: 59 ± 2 kcal/mol
reaction energy: 51 ± 2 kcal/mol

reactant: FC1C=NSCO1
product: C1=COCSN=1.F
barrier: 73 ± 1 kcal/mol
reaction energy: 54 ± 1 kcal/mol

reactant: FC1C=NSCO1
product: N=CC(F)OC=S
barrier: 76 ± 1 kcal/mol
reaction energy: 1 ± 1 kcal/mol

reactant: FC1C=NSCO1
product: O=CSN/C=C/F
barrier: 85 ± 1 kcal/mol
reaction energy: 8 ± 1 kcal/mol

reactant: NCC1CN1S.O=C(O)c1conn1
product: NCC1CN1SC(O)(O)c1conn1
barrier: 45 ± 1 kcal/mol
reaction energy: -2 ± 1 kcal/mol

reactant: NCC1CN1S.O=C(O)c1conn1
product: NC[C@@]1([C@H]2ON=NC2=C(O)O)CN1S
barrier: 62 ± 1 kcal/mol
reaction energy: 5 ± 1 kcal/mol